N#CCCF with 5 partners: lowest calculated barriers found (gas phase, no zero-point energy; relative to separate molecules; from a machine-learned potential, ±3 kJ/mol)

nitric acid: N=C(CCF)O[N+](=O)[O-], barrier 80 kJ/mol, ΔE -7 kJ/mol
acetic acid: CC(=O)OC(=N)CCF, barrier 90 kJ/mol, ΔE -6 kJ/mol
1,3-butadiene: FCCC1=NCC=CC1, barrier 125 kJ/mol, ΔE -96 kJ/mol
pyrrole: FCCC1=N[C@@H]2C=C[C@H]1N2, barrier 160 kJ/mol, ΔE +92 kJ/mol
1-methoxybutadiene: COC=C=CCC(=N)CCF, barrier 197 kJ/mol, ΔE +35 kJ/mol